Calculated reactions, lowest barriers found (electronic energies, gas phase; products apart)

From COC/C=C/C=C\N

| product | barrier (kcal/mol) | reaction energy (kcal/mol) | kind |
|---|---|---|---|
| COCC/C=C\C=N | 31.1 ± 0.6 | 0.5 ± 0.6 | [1,5] hydrogen shift |


From N#C/C=C/C=C\N

| product | barrier (kcal/mol) | reaction energy (kcal/mol) | kind |
|---|---|---|---|
| N#CC/C=C\C=N | 30.1 ± 0.5 | 6.1 ± 0.5 | [1,5] hydrogen shift |
| N#C[C@@H]1C[C@H]1C=N | 66.9 ± 2.1 | 10.0 ± 0.5 |  |


From N/C=C/C=C/CC(=O)O

| product | barrier (kcal/mol) | reaction energy (kcal/mol) | kind |
|---|---|---|---|
| N[C@@H]1C=C[C@H]1CC(=O)O | 38.6 ± 0.6 | 13.8 ± 0.6 | ring closure (ring of 4) |
| N/C=C/C1CCC(=O)O1 | 49.5 ± 0.6 | -4.8 ± 0.6 |  |
| N[C@@H]1C=C[C@@H]2C[C@]2(O)O1 | 60.8 ± 0.6 | 27.8 ± 0.6 |  |
| N=CC/C=C/CC(=O)O | 68.7 ± 0.6 | 3.5 ± 0.6 | [1,3] hydrogen shift |
| [NH2+]=CC/C=C/CC(=O)[O-] | 69.0 ± 0.6 | 37.0 ± 0.7 | [1,6] hydrogen shift |
| NC/C=C\C=C\C(=O)O | 73.3 ± 0.7 | 4.4 ± 0.6 | [1,5] hydrogen shift |
| NC/C=C\C=C/C(=O)O | 73.9 ± 0.7 | 6.4 ± 0.6 | [1,5] hydrogen shift |
| C/C=C/C=C/N.O=C=O | 79.9 ± 0.6 | -5.4 ± 0.6 | loss of carbon dioxide |
| N=C/C=C\CCC(=O)O | 82.8 ± 0.6 | 1.6 ± 0.6 | [1,5] hydrogen shift |


From N/C=C\C=C/c1ccncc1

| product | barrier (kcal/mol) | reaction energy (kcal/mol) | kind |
|---|---|---|---|
| N=C/C=C\Cc1ccncc1 | 30.9 ± 0.8 | 3.6 ± 0.8 | [1,5] hydrogen shift |